Isomers by computed energy, kJ/mol (gas phase, electronic energies; best shapes found)

NC(CCO)N=S  0
NC1CCON1S  51 ± 9
N=CCCONS  110 ± 9
NC(CC[O-])N=[SH+]  217 ± 9

---

NC12CCCC1=NCOC2  0
C=C(N)/C(=C\CC)NC=O  11 ± 3
CCCC1=C(N)COC=N1  26 ± 3
C=C(N)/C(CCC)=N\C=O  31 ± 3
CCCC1N=COCC1=N  34 ± 3
CCCC1=NCOCC1=N  46 ± 3